Retro-[4+2] cycloaddition, calculated (gas phase, no zero-point energy; products apart; closed-shell steps only)

reaction energy in kcal/mol
CC1=C=COC(C)(O)C1>>C#CC(=C)C.CC(=O)O  -15.5 ± 0.4
SC1=C2CCCC1CC2>>C=C.C=C1CCC=C1S  -4.4 ± 0.6
C=NN1ONCOO1>>C=NN=O.O=[NH+]C[O-]  -14.0 ± 0.6
CC1COC=C=C1P>>C=CC.O=CC#CP  2.9 ± 0.6
CC1COC=C=C1P>>C#C/C(P)=C\C.C=O  4.5 ± 0.6
CCC1=C(C)ONCN1>>C=N.CCC(=N)C(C)=O  -18.8 ± 0.6
CCC1=NNC=C(Cl)C1>>C=C(Cl)C=N.CCC#N  6.0 ± 0.6
CC1=CCC(Br)CO1>>C=CBr.C=CC(C)=O  30.9 ± 0.6
CC1=NOC=C=N1>>CC#N.N#CC=O  -68.8 ± 0.5
CC1=NC(=O)O[C@@](C)(N)[C@H]1C>>C/C=C(\C)N=C=O.CC(N)=O  9.9 ± 0.8
CC1=C=COC(C)(O)C1>>C=C(C)O.CC#CC=O  6.6 ± 0.4
CC1(N=N)CC(F)=CNO1>>C=C(F)C=N.CC(=O)N=N  -14.4 ± 0.7